Loss of water: 10 computed examples (gas phase, electronic energies; products apart; closed-shell steps only)

(barrier, reaction energy; kJ/mol)
CC1CCCN(O)C1 | CC1C=NCCC1.O | 275 ± 2 | -89 ± 2
N=CC1(O)CCNC1 | N=C=C1CCNC1.O | 373 ± 2 | 102 ± 2
CC/C=C/CCC(C)(N)O | CC/C=C/CCC(C)=N.O | 220 ± 3 | 49 ± 3
CCCC(=O)C(=O)C(C)(N)O | CCCC(=O)C(=O)C(C)=N.O | 238 ± 3 | 67 ± 3
CCN(CN)CNO | CCN(C=N)CN.O | 254 ± 2 | -164 ± 2
CN[C@H](CBr)[C@@](N)(O)NOC | CNC(CBr)/C(N)=N\OC.O | 214 ± 3 | 10 ± 3
CN[C@H](CBr)[C@@](N)(O)NOC | CNC(CBr)C(=N)NOC.O | 206 ± 3 | 44 ± 3
OC/C=C\P | C=CC=P.O | 219 ± 2 | 21 ± 1
NO/C(=N\CF)NCCO | C=CN/C(=N/CF)ON.O | 321 ± 3 | 49 ± 3
CP1COCCC1(C)O | CC1=CCOCP1C.O | 300 ± 3 | 54 ± 3